[R]C(C=C)[Se]C ([1,3] shift of a group): calculated barriers against R (gas phase, electronic energies; lowest routes found)

R = trifluoromethyl: C=CC([Se]C)C(F)(F)F → C[Se]C/C=C\C(F)(F)F

| R | barrier (kJ/mol) | reaction energy (kJ/mol) |
|---|---|---|
| carboxy | 170 ± 2 | -19 ± 2 |
| mercapto | 172 ± 9 | -9 ± 2 |
| 2-hydroxyethyl | 175 ± 3 | -11 ± 2 |
| fluoro | 185 ± 2 | -6 ± 2 |
| bromo | 187 ± 9 | -8 ± 2 |
| trifluoromethyl | 192 ± 3 | 6 ± 3 |
| hydroxy | 198 ± 9 | -15 ± 2 |